Computed reactions, easiest found (gas phase, no zero-point energy; products apart; closed-shell steps only; machine-learned potential)

product, reaction energy, barrier (kcal/mol)

From C=CC(N)(OO)C(O)O
CC(OO)C(=N)C(O)O	-4 ± 1	40 ± 1
C=CC(N)(C=O)OO.O	10 ± 1	41 ± 1
C/C=C(\N)OO.O=CO	2 ± 1	44 ± 1
C/C=C(/N)OO.O=CO	1 ± 1	45 ± 1
C=CC(=N)C(O)O.OO	16 ± 1	53 ± 1

From Cc1[nH]cc(Cl)c1CS
CC1N=CC(Cl)=C1CS	13 ± 1	47 ± 1
CC1=NCC(Cl)=C1CS	9 ± 1	48 ± 1
C[C@H]1NC=C(Cl)[C@@]12CS2	21 ± 1	51 ± 1
C=c1[nH]cc(Cl)c1=C.S	37 ± 1	57 ± 1
C=S.Cc1cc(Cl)c[nH]1	29 ± 1	58 ± 1
CC12NCC(Cl)=C1CS2	31 ± 1	63 ± 1
C=C1NCC(Cl)=C1CS	18 ± 1	90 ± 1

From C[Si](C)(C)C(O)CC(F)F
C[Si](C)(C)/C=C/C(F)F.O	11 ± 1	63 ± 1
C[Si](C)(C)/C=C\C(F)F.O	12 ± 1	67 ± 1
C[Si](C)(C)C(O)/C=C/F.F	22 ± 1	68 ± 1
C[Si](C)(C)F.O[C@H]1C[C@@H]1F	-8 ± 1	77 ± 1
CC(F)F.C[Si](C)(C)C=O	17 ± 1	94 ± 1
C.C=[Si](C)C(O)CC(F)F	53 ± 1	97 ± 1

From C[Si](C)(C)C(O)Cc1ccco1
C[Si](C)(C)/C=C/c1ccco1.O	6 ± 1	67 ± 1
C[Si](C)(C)[C@H]1C[C@]2(CC=CO2)O1	19 ± 1	70 ± 1
C[Si](C)(C)C=O.Cc1ccco1	19 ± 1	91 ± 1
C#CCC(=O)CC(O)[Si](C)(C)C	32 ± 1	103 ± 1

From SC/C=C/OC1=C=NCC1
SCC1=COC12C=NCC2	-57 ± 2	20 ± 2
N#CC1(O/C=C/CS)CC1	-56 ± 2	23 ± 2

From C=C(O)C(C)P(C)CO
C/C=C(\C)O.C=PCO	31 ± 1	46 ± 1
C/C=C(\C)O.C/P=C/O	23 ± 1	46 ± 1
C[C@H]1P(C)CO[C@]1(C)O	-17 ± 1	49 ± 1
C=C(O)C(C)PC.C=O	23 ± 1	52 ± 1
CC(=O)C(C)P(C)CO	-10 ± 1	57 ± 1
C=C=O.CCP(C)CO	19 ± 1	92 ± 1

From CC(N)(CCN)C(N)N
CC(N)(C=N)CCN.N	12 ± 1	59 ± 1
C=CC(C)(N)C(N)N.N	14 ± 1	71 ± 1
C/C(=C\CN)C(N)N.N	18 ± 1	76 ± 1
C=C(CCN)C(N)N.N	18 ± 1	79 ± 1
CC(=N)C(N)N.CCN	16 ± 1	103 ± 1

From CC(=C=O)B(CN)CCl
CC(=C=O)CB(Cl)CN	-11 ± 1	45 ± 1
CC(=C=O)B(Cl)CCN	-29 ± 1	46 ± 1
C=[NH+][BH-](CCl)C(C)=C=O	6 ± 1	57 ± 1
C[C@H]1B(CN)[C@@H](Cl)C1=O	20 ± 1	81 ± 1